Ring closure (ring of 5): 4 computed examples (gas phase, electronic energies; closed-shell steps only)

barrier, reaction energy in kJ/mol
C=C=C1CC=NN1C=C | C=C1CC=[N+]2N=CC[C-]12 | 113 ± 3 | 1 ± 3
C=C1C=CN=C1C(=C)CC | C=C1C2=C(CC)CC1C=N2 | 353 ± 3 | 293 ± 3
C=C1C=CN=C1C(=C)CC | CCC1=C2N=CC=C2CC1 | 123 ± 3 | -70 ± 3
BN/C(=C/C)C(=C=C=C)N=C | B/[NH+]=C1/C(=C=C=C)[N-]CC1C | 160 ± 9 | 49 ± 9